[4+2] cycloaddition, calculated (electronic energies, gas phase; relative to separate molecules; from a machine-learned potential, ±0.8 kcal/mol)

(barrier, reaction energy; kcal/mol)
F/C=C1\C=CS1.NCC1=CSC1 | NC[C@@]12CS[C@@H]1[C@@H]1C=C(S1)[C@@H]2F | 31 | -6
CC(O)(Cl)C=O.S=C1SC=C1Cl | C[C@@](O)(Cl)[C@@H]1OSC2=C(Cl)[C@@H]1S2 | 42 | 30
C#CC=C(N)N.CC1=C(CCl)S1 | C[C@@]12C=C=CC(N)(N)[C@]1(CCl)S2 | 14 | -34
N#CC(=S)SN.N=C1CCBS1 | NSC1=C=NC2(CCBS2)NS1 | 33 | 27
C=CC1=NNC1.N#CCC#N | N#CCC1=NCC=C2CNN21 | 22 | -23
C#CC=C(N)N.CC1=C(CCl)S1 | C[C@@]12S[C@]1(CCl)C=C=CC2(N)N | 18 | -32
C[Si](C)(C)C=O.Cc1coc(Br)c1 | CC1=C[C@@]2(Br)O[C@@H]1[C@@H]([Si](C)(C)C)O2 | 19 | -6
C=CC(=C)F.ClC1(Cl)C=C1 | FC1=CC[C@@H]2[C@H](C1)C2(Cl)Cl | 15 | -64
CC(O)(Cl)C=O.S=C1SC=C1Cl | C[C@@](O)(Cl)[C@H]1OSC2=C(Cl)[C@H]1S2 | 41 | 30
C#CC(=N)F.CC1=C(F)NO1 | C[C@@]12C=C=C(F)N[C@]1(F)NO2 | 31 | -26